Ring closure (ring of 6), calculated barrier and reaction energy (gas phase, no zero-point energy; closed-shell steps only; machine-learned potential)

barrier, reaction energy in kcal/mol
- C#CC#CC1=CCC1C → C[C@H]1C[C@H]2C=C=C=C=C12: 73.9 ± 0.4, +57.5 ± 0.4
- CC(=O)OC/[O+]=C(/C)O → CC1=[O+]C(C)(O)OCO1: 10.8 ± 0.4, +8.6 ± 0.4
- C=C=C=C(N)/C(CC)=C(\F)Cl → CCC1=C(N)C#CCC1(F)Cl: 41.7 ± 0.8, +10.1 ± 0.8
- C=C(Cl)/C(C)=C\C(C)=C(\C)F → CC1=CC(C)=C(Cl)CC1(C)F: 27.5 ± 0.8, -27.7 ± 0.8
- C=C/C(C)=C(\C(=C)C)P(F)S → CC1=CCCC(C)=C1P(F)S: 33.6 ± 0.8, -20.4 ± 0.8